Computed reactions and their energies (gas phase, electronic energies; reactants and products apart; closed-shell steps only)

Reactions of COCOC1=C(C)C1

| product | reaction energy (kJ/mol) |
|---|---|
| COCC1(C)CC1=O | -110 ± 1 |
| CC1=CC1=O.COC | -2 ± 1 |

Reactions of C#CC(O)CS.C=CP(O)CC

| product | reaction energy (kJ/mol) |
|---|---|
| CCP(O)CCC=C=C(O)CS | -129 ± 4 |
| C=CP(CC)OC(=C)C(O)CS | -132 ± 4 |

Reactions of C[C@@]12CC[C@@H]1CCC/C2=C\F

| product | reaction energy (kJ/mol) |
|---|---|
| C/C1=C(\CF)CC/C=C\CC1 | 20 ± 3 |

Reactions of CC1(O)[C@@H](O)[C@@H]1O

| product | reaction energy (kJ/mol) |
|---|---|
| CC(=O)C(O)CO | -118 ± 1 |
| CC(O)(C=O)CO | -100 ± 1 |
| C=C1[C@@H](O)[C@@H]1O.O | 117 ± 1 |
| CC1=C(O)C1O.O | 114 ± 1 |
| CC1(O)C=C1O.O | 117 ± 1 |

Reactions of CC[SiH2]C(C)C#CS

| product | reaction energy (kJ/mol) |
|---|---|
| CC[SiH2]C(C)C=C=S | -45 ± 2 |
| CC=C=C=S.CC[SiH3] | 113 ± 2 |

Reactions of CC1=NO/C1=C\C(=O)OCN

| product | reaction energy (kJ/mol) |
|---|---|
| C=N.CC1=NO/C1=C\C(=O)O | 84 ± 3 |

Reactions of CSC1COC1.ON1NC1=S

| product | reaction energy (kJ/mol) |
|---|---|
| CSC1COC1.O[NH+]1N=C1[S-] | 6 ± 3 |

Reactions of C=C=C1CC1O.O=C(Cl)C1=CS1

| product | reaction energy (kJ/mol) |
|---|---|
| C=C1C2/C(=C(\[O-])Cl)[S+]2C12CC2O | -175 ± 4 |
| C#C[C@@]1([C@@H]2S[C@H]2C(=O)Cl)C[C@H]1O | -292 ± 4 |